Calculated reactions (gas phase, electronic energies; relative to separate molecules; closed-shell steps only)

# CC(O)C(=S)Br.NC1(N)C=CC1
1. C[C@@H](O)[C@](S)(Br)[C@@H]1C=CC1(N)N; barrier 26.1 ± 0.8 kcal/mol  (addition)
2. C[C@@H](O)[C@](S)(Br)[C@H]1C=CC1(N)N; barrier 26.4 ± 0.8 kcal/mol  (addition)
3. C[C@@H](O[C@H]1CCC1(N)N)C(=S)Br; barrier 51.8 ± 0.8 kcal/mol  (addition)

* * *

# COC1=CCCC1N
1. COC1=CCC=C1.N; barrier 70.8 ± 0.6 kcal/mol  (loss of ammonia)
2. CC/C=C(\C=N)OC; barrier 104.5 ± 0.6 kcal/mol
3. C=O.NC1C=CCC1; barrier 106.2 ± 0.6 kcal/mol  (loss of formaldehyde)

* * *

# C[C@@H]1CC[C@@]1(Cl)ON
1. CC1CC=C1ON.Cl; barrier 37.2 ± 0.6 kcal/mol  (loss of hydrogen chloride)

* * *

# CS(=O)C1CCC=C1C=O
1. C=S=O.O=CC1=CCCC1; barrier 42.5 ± 0.7 kcal/mol
2. [CH2-][S+]1OC(O)C2=CCCC21; barrier 50.1 ± 0.7 kcal/mol
3. C[S+](O)[C-]1CCC=C1C=O; barrier 53.2 ± 0.7 kcal/mol  ([1,3] hydrogen shift)
4. [CH2-][S+](O)C1CCC=C1C=O; barrier 53.5 ± 0.7 kcal/mol  ([1,3] hydrogen shift)
5. C[S+]1OC(O)C2=CCC[C-]21; barrier 63.9 ± 0.7 kcal/mol
6. CS(=O)C1CC=C/C1=C\O; barrier 76.2 ± 0.7 kcal/mol  ([1,5] hydrogen shift)
7. CS(=O)#CCC/C=C/C=O; barrier 90.9 ± 0.7 kcal/mol

* * *

# COc1ccc(/C=[O+]\[O-])cc1
1. COc1ccc(C2OO2)cc1; barrier 24.0 ± 0.5 kcal/mol  (ring closure (ring of 3))
2. COC1=CC2OOC=C2C=C1; barrier 24.9 ± 0.5 kcal/mol  (ring closure (ring of 5))

* * *

# CC(=O)NC1=CCCC1Cl
1. CC1=NC2=CCCC2O1.Cl; barrier 45.4 ± 0.7 kcal/mol  (loss of hydrogen chloride)
2. CC(=O)/N=C1/CCCC1Cl; barrier 80.3 ± 0.7 kcal/mol  ([1,3] hydrogen shift)
3. C.O=C=NC1=CCCC1Cl; barrier 86.4 ± 0.7 kcal/mol  (loss of methane)
4. C[C@@H]1NC2=C(Cl)CC[C@H]2O1; barrier 93.5 ± 0.7 kcal/mol
5. CC(=O)N=C=CCCCCl; barrier 106.6 ± 0.7 kcal/mol

* * *

# O=C(O)CC1CCC=C1OC(F)(F)F
1. C=C(O)OC1CCC=C1OC(F)(F)F; barrier 60.4 ± 1.0 kcal/mol  ([3,3] sigmatropic shift)
2. CC(=O)O.FC(F)(F)OC1=CCC=C1; barrier 74.6 ± 1.0 kcal/mol  (loss of acetic acid)
3. CC1CCC=C1OC(F)(F)F.O=C=O; barrier 79.2 ± 1.0 kcal/mol  (loss of carbon dioxide)

* * *

# C[C@@H](O)N1[C@@H](Cl)CC[C@H]1N=S
1. C/C(O)=N/C(Cl)CC/C=N/S; barrier 39.5 ± 2.1 kcal/mol
2. C[C@@H](O)N1/C(=N/S)CC[C@@H]1Cl; barrier 45.7 ± 2.2 kcal/mol  ([1,3] hydrogen shift)
3. CC=O.S=N[C@@H]1CC[C@H](Cl)N1; barrier 48.5 ± 2.1 kcal/mol  (loss of acetaldehyde)

* * *

# CS(=O)(=O)/C=[O+]/[O-]
1. CS(=O)(=O)C1OO1; barrier 18.5 ± 0.5 kcal/mol  (ring closure (ring of 3))
2. O=S1(=O)CC1OO; barrier 39.2 ± 0.5 kcal/mol

* * *

# C=CSC(C)(N)CC
1. CC=S.CCC(C)=N; barrier 33.3 ± 0.6 kcal/mol
2. C=CS.CCC(C)=N; barrier 33.8 ± 0.6 kcal/mol
3. C=C(N)CC.CC=S; barrier 42.2 ± 0.6 kcal/mol
4. CC[C@@]1(C)N[C@@H](C)S1; barrier 69.5 ± 0.6 kcal/mol
5. C=CSC(=C)CC.N; barrier 72.0 ± 0.6 kcal/mol  (loss of ammonia)
6. C=CSC(C)=N.CC; barrier 101.0 ± 0.6 kcal/mol  (loss of ethane)

* * *

# [O-]/[O+]=C\C(F)(F)F
1. FC(F)(F)C1OO1; barrier 20.7 ± 0.6 kcal/mol  (ring closure (ring of 3))
2. FC1OOC1(F)F; barrier 60.7 ± 0.5 kcal/mol
3. O=C(F)F.O=CF; barrier 63.9 ± 0.7 kcal/mol

* * *

# O=CC1=CCCC1
1. C1=C2CCCC2O1; barrier 59.8 ± 0.3 kcal/mol  (ring closure (ring of 4))